Loss of methanethiol, calculated (gas phase, no zero-point energy; products apart; closed-shell steps only)

(reaction energy, barrier; kJ/mol)
- CSC(C)(C)NN(C)CF → CC(C)=NN(C)CF.CS: 68 ± 3, 187 ± 3
- CS[C@](N)(S)[C@@H](C)ON → CC(ON)C(=N)S.CS: 60 ± 3, 197 ± 3
- CS/C(O)=C(/C)OC=O → CC(=C=O)OC=O.CS: 101 ± 3, 198 ± 3
- CSC(C)(O)C/C=C\F → CC(=O)C/C=C\F.CS: 50 ± 3, 200 ± 3
- CONC(C)SC → C/C=N\OC.CS: 43 ± 2, 214 ± 2
- COC(S)(N(C)C)N(C)S → CN(C)C(=O)N(C)S.CS: -97 ± 3, 236 ± 3
- CONC(C)SC → C=CNOC.CS: 106 ± 2, 240 ± 2
- C=CC(=O)CSSC → C=CC(=O)C=S.CS: 125 ± 2, 255 ± 2
- CC=C=C(SC)C(C)O → C=CC#CC(C)O.CS: 111 ± 3, 262 ± 3
- CSC(C)OC(F)(F)CF → C=COC(F)(F)CF.CS: 111 ± 3, 294 ± 3
- C=C(SC)C(C)CN → C#CC(C)CN.CS: 157 ± 2, 383 ± 9